Calculated reaction energies (electronic energies, gas phase; relative to separate molecules; closed-shell steps only; from a machine-learned potential, ±0.03 eV)

Reactions of C[C@@H]1[C@H](O)[C@@H]1Cl.O=C=C(O)Cl

| product | reaction energy (eV) | kind |
|---|---|---|
| C[C@@H]1C(=O)[C@](O)(Cl)[C@H](O)[C@@H]1Cl | -3.23 |  |
| C[C@@H]1C(=O)[C@@](O)(Cl)[C@H](O)[C@@H]1Cl | -3.32 |  |
| C[C@H]1[C@@H](Cl)[C@H]1OC(=O)[C@H](O)Cl | -2.36 | addition |
| C[C@@H](CCl)[C@H](O)OC(Cl)=C=O | -1.55 |  |

Reactions of N[C@H]1C=C[C@@H](c2ccncc2)C=C1

| product | reaction energy (eV) | kind |
|---|---|---|
| NC1=C[C@@H]2[C@H](C1)[C@@H]2c1ccncc1 | 0.20 |  |
| C=CC(/C=C\C=N)c1ccncc1 | 0.84 |  |